Calculated reactions (gas phase, no zero-point energy; relative to separate molecules; ±0.03 eV)

C/C=C/S.C=P
* CPC(C)C=S, activation energy 0.38 eV  (addition)
* C=CC(S)PC, activation energy 0.90 eV  (addition)
* C=PC(S)CC, activation energy 1.43 eV  (addition)
C=C/C=C/C(F)(F)F.O=CO
* CC(/C=C/C(F)(F)F)OC=O, activation energy 1.63 eV  (addition)
* O[C@@H]1CC=C[C@H](C(F)(F)F)O1, activation energy 1.67 eV  ([4+2] cycloaddition)
* O[C@@H]1CC=C[C@@H](C(F)(F)F)O1, activation energy 1.75 eV  ([4+2] cycloaddition)
* C=CCC(OC=O)C(F)(F)F, activation energy 1.89 eV  (addition)
* O=C(O)C/C=C\CC(F)(F)F, activation energy 1.93 eV  (addition)